Calculated relative energies of isomers, kJ/mol (gas phase, electronic energies; best shapes found)

isomer,energy
C=C(F)C(=O)/C(C)=N\S,0
C=C(F)/C(O)=C(\C)N=S,35 ± 9
C=C(N=S)/C(O)=C(\C)F,88 ± 9

isomer,energy
N[C@H]1CO[C@@H](O)CO1,0
COC(N)COC=O,1 ± 2
N[C@H]1CO[C@H](CO)O1,12 ± 2
C=C(N)OCC(O)O,26 ± 2
NCC(O)OCC=O,36 ± 2
NC(CO)OCC=O,46 ± 2
N=CCOC(O)CO,49 ± 2
N/C=C\OC(O)CO,60 ± 2
NC(CO)O/C=C/O,82 ± 2

isomer,energy
BC(O)C=C,0
B[C@H]1O[C@@H]1C,26 ± 2
CC1[BH2-]C=[O+]1,57 ± 2

isomer,energy
CC1=CC=NC1,0
C=C(C)C=C=N,94 ± 2
CC1=C[C]NC1,146 ± 2
CC1=C=CNC1,232 ± 2